Isomers by computed energy, kcal/mol (gas phase, electronic energies; best shapes found; from a machine-learned potential)

| isomer | energy |
|---|---|
| C=CCc1ccc(CC=C)[nH]1 | 0.0 |
| C=CCc1ccc(C2CC2)[nH]1 | 5.8 ± 0.8 |
| C1=C(C2CC2)N=C2CCCC12 | 8.9 ± 0.8 |
| C=CCC1=NC(C2CC2)C=C1 | 20.3 ± 0.8 |
| C=C/C=C1\C=CC(C2CC2)N1 | 21.6 ± 0.8 |

| isomer | energy |
|---|---|
| C=C1C(O)=CC1Br | 0.0 |
| C#C/C(O)=C\CBr | 8.4 ± 0.5 |
| C=C=C(O)/C=C/Br | 10.0 ± 0.5 |
| C=C1C(=O)C1CBr | 18.4 ± 0.5 |

| isomer | energy |
|---|---|
| CB1CCC(C)N1C | 0.0 |
| C/C=C\CB(C)NC | 12.8 ± 0.6 |
| C=CCCB(C)NC | 16.7 ± 0.6 |
| C=NB(C)CCCC | 22.2 ± 0.6 |
| C=CC(C)N(C)BC | 28.6 ± 0.6 |
| C=BN(C)C(C)CC | 45.6 ± 0.6 |

| isomer | energy |
|---|---|
| O=C1CC=CN1 | 0.0 |
| Oc1ccc[nH]1 | 7.7 ± 0.4 |
| OC1=NCC=C1 | 9.3 ± 0.4 |
| OC1C=CC=N1 | 24.1 ± 0.4 |
| [O-]C1=CC=C[NH2+]1 | 35.5 ± 0.4 |
| [OH2+]c1ccc[n-]1 | 71.4 ± 0.4 |

| isomer | energy |
|---|---|
| CC1=NC(C)CS1 | 0.0 |
| C=C1NC(C)CS1 | 12.1 ± 0.5 |
| C=C(C)NC(C)=S | 13.4 ± 0.5 |
| CC(=S)N=C(C)C | 13.5 ± 0.5 |
| CC/C=N\C(C)=S | 19.5 ± 0.5 |
| C=CCSC(C)=N | 21.6 ± 0.5 |
| C=C=NC(C)CS | 35.6 ± 0.5 |
| CC1=[NH+][C-](C)CS1 | 44.2 ± 0.5 |
| CC#[N+]C(C)C[S-] | 72.7 ± 2.1 |

| isomer | energy |
|---|---|
| C[Si](C)(C)c1ccc[nH]1 | 0.0 |
| C[Si](C)(C)C1C=CC=N1 | 13.2 ± 0.6 |
| C[Si](C)(C)C1=NCC=C1 | 17.8 ± 0.6 |
| C=C=CC(=N)[Si](C)(C)C | 47.0 ± 0.6 |
| C[Si]1(C)CC12C=CCN2 | 52.4 ± 0.6 |
| C[SiH](C)CC1C=C[C]N1 | 63.1 ± 0.6 |

| isomer | energy |
|---|---|
| N=C[C@H]1NC(=O)[C@](F)(Cl)O1 | 0.0 |
| NC1=CN=C(O)C(F)(Cl)O1 | 3.5 ± 0.7 |
| N[C@@H]1C=NC(=O)[C@](F)(Cl)O1 | 8.9 ± 0.7 |
| O[C@@]12N=C[C@@H](N1)O[C@@]2(F)Cl | 14.8 ± 0.7 |
| N=C/C=N\C(=O)C(O)(F)Cl | 14.9 ± 0.7 |
| O=C1N[C@H]2N[C@H]2O[C@@]1(F)Cl | 16.1 ± 0.7 |
| C=NC(=O)C(F)(Cl)OC=N | 26.8 ± 0.7 |

| isomer | energy |
|---|---|
| OCc1ccc(Cl)[nH]1 | 0.0 |
| OCC1C=CC(Cl)=N1 | 9.9 ± 0.6 |
| OCC1=NC(Cl)C=C1 | 12.5 ± 0.6 |
| Cl[C@@H]1C=C[C@]2(CO2)N1 | 30.3 ± 0.6 |

| isomer | energy |
|---|---|
| CC(=O)Cc1ccc(C(=O)O)[nH]1 | 0.0 |
| C/C(O)=C/c1ccc(C(=O)O)[nH]1 | 5.4 ± 0.8 |
| CC(=O)CC1=NC(C(=O)O)C=C1 | 22.3 ± 0.8 |

| isomer | energy |
|---|---|
| FC(F)(F)C1=CC2C=CC=C2N1 | 0.0 |
| C#CCc1ccc(C(F)(F)F)[nH]1 | 1.7 ± 0.8 |
| C#CCC1=NC(C(F)(F)F)C=C1 | 15.0 ± 0.8 |